Computed reactions and their energies (gas phase, no zero-point energy; relative to the pair in contact; products in contact; ±0.8 kcal/mol)

Start: O.S=[C-]/N=C\Cl

| product | reaction energy (kcal/mol) |
|---|---|
| OCN=C=S.[Cl-] | -44.9 |

Start: C=[N+]([O-])[O-].C[Si](C)(C)CC=N

| product | reaction energy (kcal/mol) |
|---|---|
| C[N+](=O)[O-].C[Si](C)(C)/C=C\[NH-] | 11.2 |
| C=C[NH-].C=[N+]([O-])O[Si](C)(C)C | 12.8 |
| C=[N+]([O-])O.C[Si](C)(C)C.[C-]#N | -0.7 |
| C=[N+]([O-])OC=N.[CH2-][Si](C)(C)C | 57.0 |